Computed reactions, easiest found (electronic energies, gas phase; relative to separate molecules; closed-shell steps only)

C=C(OC)PBr.CC(=C=S)CCl
1. C=C(OC)P(Br)C(C)(C=S)CCl; energy change -114 ± 4 kJ/mol   Ea = 74 ± 4 kJ/mol
2. C/[O+]=C(\C/C([S-])=C(/C)CCl)PBr; energy change 53 ± 10 kJ/mol   Ea = 96 ± 4 kJ/mol
3. C=C(OC)P(Br)S/C=C(\C)CCl; energy change -170 ± 4 kJ/mol   Ea = 98 ± 4 kJ/mol
4. C/[O+]=C(/C/C([S-])=C(/C)CCl)PBr; energy change 46 ± 9 kJ/mol   Ea = 110 ± 9 kJ/mol
5. CO/C(CC(=S)C(C)CCl)=P\Br; energy change -126 ± 4 kJ/mol   Ea = 117 ± 4 kJ/mol

* * *

CCPN(C)ONC
1. CC[PH](=NC)ONC; energy change -182 ± 2 kJ/mol   Ea = 198 ± 9 kJ/mol